Calculated reaction energies (gas phase, electronic energies; products apart; machine-learned potential, ±0.6 kcal/mol)

reaction, reaction energy (kcal/mol)
C=C=C=C(CC=N)OC -> C=CNC(=C)C#COC | +7.9
C=C=C=C(CC=N)OC -> C=CC#CCC=N.C=O | +6.9
C=C=C=C(CC=N)OC -> C=C=C(C)C(=O)CC=N | -32.1
C=C=C=C(CC=N)OC -> C=C(C#CCC=N)OC | -5.3
C=C=C=C(CC=N)OC -> CO[C@]12C#CC[C@H](C1)N2 | +35.9
C=C=C=C(CC=N)OC -> COC1C#CCC(=N)C1 | +10.8